Calculated reactions, lowest barriers found (electronic energies, gas phase; reactants and products apart; closed-shell steps only)

**C=NC(P)C=C=N**

| product | reaction energy (kJ/mol) | barrier (kJ/mol) | kind |
|---|---|---|---|
| CN1[C@@H](P)[C@@H]1C#N | -48 ± 2 | 161 ± 2 |  |
| C#CNC/N=C/P | +66 ± 2 | 169 ± 2 | [3,3] sigmatropic shift |
| N=C1C=CN(P)C1 | -150 ± 2 | 207 ± 2 |  |
| C=NC(P)CC#N | -113 ± 2 | 278 ± 2 |  |

**BC1OCCC1=O**

| product | reaction energy (kJ/mol) | barrier (kJ/mol) | kind |
|---|---|---|---|
| [O+]#CC1[BH2-]CCO1 | +82 ± 2 | 192 ± 2 | [1,3] shift of a group |
| [BH2-]1[O+]2[C@@H]3CCO[C@]132 | +57 ± 2 | 255 ± 9 |  |
| BC(O)C(=O)C=C | +35 ± 2 | 289 ± 2 |  |
| BC1OCC=C1O | +59 ± 2 | 325 ± 2 | [1,3] hydrogen shift |

**N=C1CN[SiH2]CO1**

| product | reaction energy (kJ/mol) | barrier (kJ/mol) | kind |
|---|---|---|---|
| C[SiH]1NCC(=N)O1 | -212 ± 2 | 232 ± 2 |  |
| N#CCN[SiH2]CO | +8 ± 2 | 256 ± 2 |  |
| NC12CN1[SiH2]CO2 | +95 ± 2 | 307 ± 2 |  |
| CN[SiH2]COC#N | +68 ± 2 | 438 ± 2 |  |

**CC(C#N)N(C)CNO**

| product | reaction energy (kJ/mol) | barrier (kJ/mol) | kind |
|---|---|---|---|
| C=NO.CNC(C)C#N | +36 ± 3 | 226 ± 3 |  |
| CC(C#N)N(C)C=N.O | -151 ± 3 | 256 ± 3 | loss of water |
| CC1C(=N)N(O)CN1C | -24 ± 3 | 284 ± 3 |  |
| C/N=C/NO.CC=C=N | +134 ± 3 | 288 ± 3 |  |
| C=CC#N.CNCNO | +84 ± 3 | 308 ± 3 |  |
| CC1[C]NCN1CNO | +150 ± 3 | 319 ± 3 |  |

**FC1(Cl)CN=N1.SC=C=CCl**

| product | reaction energy (kJ/mol) | barrier (kJ/mol) | kind |
|---|---|---|---|
| FC1(Cl)C[N-]N1/C(C=[SH+])=C\Cl | -1 ± 9 | 84 ± 3 | addition |
| FC1(Cl)CN(/C(C=S)=C\Cl)N1 | -153 ± 3 | 86 ± 3 | addition |
| FC1(Cl)CNN1/C(C=S)=C\Cl | -142 ± 3 | 126 ± 3 | addition |
| F[C@@]1(Cl)CN([C@H](S)C#CCl)N1 | -52 ± 3 | 137 ± 3 | addition |

**O=C=C([SiH2]O)N1CCN1**

| product | reaction energy (kJ/mol) | barrier (kJ/mol) | kind |
|---|---|---|---|
| O=C1NCCN=C1[SiH2]O | -281 ± 3 | 114 ± 9 | [1,3] shift of a group |

**C=C(O)N(C)C.Cc1co[nH]sn1C#N**

| product | reaction energy (kJ/mol) | barrier (kJ/mol) | kind |
|---|---|---|---|
| Cc1co[nH]sn1C(=N)CC(=O)N(C)C | -179 ± 4 | 34 ± 4 | addition |

**C=C1CCCC1(O)P**

| product | reaction energy (kJ/mol) | barrier (kJ/mol) | kind |
|---|---|---|---|
| C=C1CCCC1=P.O | +32 ± 2 | 213 ± 2 | loss of water |
| C=C1CCCC1=O.P | +32 ± 2 | 224 ± 9 |  |
| CC1(P)CCCC1=O | -77 ± 2 | 252 ± 2 |  |
| C[C@@]12CCC[C@]1(P)O2 | +12 ± 2 | 284 ± 2 |  |
| C=C(CCC)C(=O)P | +7 ± 2 | 355 ± 2 |  |
| C=CC(O)(P)C(=C)C | +77 ± 2 | 363 ± 9 |  |